C=C/C=C/C(N)=O with 5 partners: lowest computed barriers found (gas phase, no zero-point energy; relative to separate molecules; ±3 kJ/mol)

methylborane: C=CCC(BC)C(N)=O, barrier -13 kJ/mol, ΔE -117 kJ/mol
phosphaethene: NC(=O)C1C=CCCP1, barrier 30 kJ/mol, ΔE -182 kJ/mol
nitrone: C=C[C@H]1CN(C)O[C@@H]1C(N)=O, barrier 43 kJ/mol, ΔE -119 kJ/mol
hydrogen chloride: C=CC(Cl)/C=C(/N)O, barrier 55 kJ/mol, ΔE +37 kJ/mol
acetic acid: CC(=O)OC(C)/C=C/C(N)=O, barrier 160 kJ/mol, ΔE -53 kJ/mol